[1,2] hydrogen shift, calculated (electronic energies, gas phase; closed-shell steps only; machine-learned potential)

(barrier, reaction energy; kcal/mol)
- C1=COC2NCN=C2O1 → [C]1COC2=NCNC2O1: 66.1 ± 0.6, 45.3 ± 0.7
- CSCN=S → CS/C=[NH+]/[S-]: 45.2 ± 2.0, -11.5 ± 2.0
- CCC(C)C(=O)N(O)CC → CCC(C)C(=O)[NH+]([O-])CC: 55.6 ± 0.7, 29.5 ± 0.7
- OC[CH+]c1ccncc1 → [OH2+]/C=C\c1ccncc1: 46.0 ± 0.7, 6.5 ± 0.6
- N#C[C@@]1(N)CC=N[C@H]1CN → N#C[C@@]1(N)C[C]N[C@H]1CN: 83.3 ± 0.7, 35.0 ± 0.7
- C[C@@H]1C=NC[C@@H]([SiH3])C1 → C[C@@H]1[C]NC[C@@H]([SiH3])C1: 80.7 ± 0.6, 35.8 ± 0.6
- C=NN(CS)C(C)=O → [CH]NN(CS)C(C)=O: 83.8 ± 0.6, 43.1 ± 0.6
- CC(C)[N+]#C/C=C/[BH2-]Br → CC(C)N=C=CCBBr: 6.0 ± 0.6, -23.3 ± 0.6
- CN1N[SiH]1CC(C)(C)Cl → CN1[NH2+][Si-]1CC(C)(C)Cl: 44.9 ± 0.6, 11.5 ± 0.7
- FC1=NSCCC12CN2 → FC1=NSCCC12[CH-][NH2+]2: 66.4 ± 0.6, 51.0 ± 0.6